Lowest calculated barriers found (gas phase, no zero-point energy; products apart; closed-shell steps only; machine-learned potential, ±0.6 kcal/mol)

Start: CC(=O)CCC(CCl)C(=O)O
- CC1(O)CCC(CCl)=C(O)O1: Ea = 42.8 kcal/mol; ΔE = 15.3 kcal/mol
- CC1=CCC(CCl)C(O)(O)O1: Ea = 48.9 kcal/mol; ΔE = 12.9 kcal/mol
- C=C(O)CCC(CCl)C(=O)O: Ea = 70.7 kcal/mol; ΔE = 13.1 kcal/mol  ([1,3] hydrogen shift)
- CC(=O)CCC(=C=O)CCl.O: Ea = 83.2 kcal/mol; ΔE = 38.3 kcal/mol  (loss of water)
- CCC(CCl)C(=O)OC(C)=O: Ea = 83.4 kcal/mol; ΔE = 4.1 kcal/mol

---

Start: O=C(O)CCCF
- C=CCC(=O)O.F: Ea = 63.7 kcal/mol; ΔE = 14.8 kcal/mol  (loss of hydrogen fluoride)
- F.O=C1CCCO1: Ea = 73.0 kcal/mol; ΔE = 7.1 kcal/mol  (loss of hydrogen fluoride)
- OC(O)=CCCF: Ea = 75.4 kcal/mol; ΔE = 26.5 kcal/mol  ([1,3] hydrogen shift)
- C=C(O)O.C=CF: Ea = 76.6 kcal/mol; ΔE = 51.3 kcal/mol
- CCCF.O=C=O: Ea = 77.7 kcal/mol; ΔE = -4.2 kcal/mol  (loss of carbon dioxide)
- O.O=C=CCCF: Ea = 80.0 kcal/mol; ΔE = 39.1 kcal/mol  (loss of water)
- F.O=C(O)C1CC1: Ea = 83.4 kcal/mol; ΔE = 17.1 kcal/mol  (loss of hydrogen fluoride)
- OC1(O)CCC1F: Ea = 95.7 kcal/mol; ΔE = 27.9 kcal/mol

---

Start: COCCC(F)C(=O)O
- COC/C=C/C(=O)O.F: Ea = 66.0 kcal/mol; ΔE = 10.2 kcal/mol  (loss of hydrogen fluoride)
- C=COC.OC(O)=CF: Ea = 77.3 kcal/mol; ΔE = 50.0 kcal/mol
- CO[C@]1(O)OCC[C@@H]1F: Ea = 82.5 kcal/mol; ΔE = 8.8 kcal/mol
- COCCCF.O=C=O: Ea = 82.7 kcal/mol; ΔE = -6.9 kcal/mol  (loss of carbon dioxide)